[1,2] shift of a group, calculated (gas phase, no zero-point energy; closed-shell steps only)

reaction energy in kJ/mol
- [O-][N+]([O-])=C1C=CC(O)(C2=CC2)C=C1 → O=NO[C-]1C=CC(O)(C2=CC2)C=C1: 105 ± 4
- C#CPNOC → C#C[PH](=N)OC: -200 ± 2
- COC1=C(N)C(N)C1 → CO[C@]1([C]N)C[C@H]1N: 140 ± 2
- C[C@H](CS)[C@H](C)ON → C[C@H](CS)[C@H](C)[NH2+][O-]: 48 ± 2
- C[C@H]1[C@@H](C)[C@@H]1/C=N/OS → CC1C(C)C1/C=N/[SH]=O: -114 ± 3
- BC(N)C(C)(C)NO → CC(C)([BH2-]C=[NH2+])NO: 13 ± 2